Computed reactions, easiest found (gas phase, electronic energies; reactants and products apart; closed-shell steps only)

C[C@H]1S[C@@]1(C)O.O=C1N=CC1=S
→ C[C@H]1S[C@@]1(C)O[C@@]1(S)C=NC1=O: reaction energy -11.4 ± 0.8 kcal/mol; barrier 27.1 ± 0.8 kcal/mol  (addition)
→ C[C@H]1S[C@@]1(C)OSC1=CNC1=O: reaction energy -1.7 ± 0.8 kcal/mol; barrier 59.2 ± 0.8 kcal/mol  (addition)

CC1=CC(C)(Br)C1
→ C=C(C)/C=C(\C)Br: reaction energy -3.8 ± 0.5 kcal/mol; barrier 37.0 ± 0.5 kcal/mol  (ring opening)
→ C[C@]12C[C@]1(C)C2Br: reaction energy 16.6 ± 0.5 kcal/mol; barrier 41.6 ± 0.6 kcal/mol
→ Br.C=C1C=C(C)C1: reaction energy 22.9 ± 0.5 kcal/mol; barrier 42.8 ± 0.5 kcal/mol  (loss of hydrogen bromide)
→ Br.CC1=CC(C)=C1: reaction energy 55.7 ± 0.5 kcal/mol; barrier 55.9 ± 0.5 kcal/mol  (loss of hydrogen bromide)
→ C[C@@H]1[C@H]2[C@H]1[C@]2(C)Br: reaction energy 18.1 ± 0.5 kcal/mol; barrier 85.2 ± 2.1 kcal/mol

C=C1SC(=N)CC1(C)N
→ C=C(N)SC(=C)C(C)=N: reaction energy 20.6 ± 0.6 kcal/mol; barrier 58.1 ± 0.6 kcal/mol
→ C=C(S)C(C)(N)CC#N: reaction energy 7.7 ± 0.6 kcal/mol; barrier 64.2 ± 0.7 kcal/mol
→ CC(=S)C(C)(N)CC#N: reaction energy 2.8 ± 0.6 kcal/mol; barrier 68.7 ± 0.7 kcal/mol
→ CC1(N)CC(=N)CC1=S: reaction energy 2.5 ± 0.6 kcal/mol; barrier 69.0 ± 0.7 kcal/mol  ([1,3] shift of a group)
→ CC(=S)C(C)(N)C=C=N: reaction energy 29.9 ± 0.6 kcal/mol; barrier 88.2 ± 0.7 kcal/mol

C/C=N/N(C)C(C)=S
→ C=C(S)N(C)/N=C/C: reaction energy 22.4 ± 0.6 kcal/mol; barrier 59.7 ± 0.6 kcal/mol  ([1,3] hydrogen shift)
→ C/C=N/S/C(C)=N/C: reaction energy 1.6 ± 0.6 kcal/mol; barrier 61.8 ± 0.6 kcal/mol  ([1,3] shift of a group)
→ C=C([S-])/[N+](C)=N\CC: reaction energy 39.1 ± 0.6 kcal/mol; barrier 66.4 ± 0.6 kcal/mol  ([1,5] hydrogen shift)
→ C=C([S-])[NH+](C)/N=C/C: reaction energy 35.5 ± 0.6 kcal/mol; barrier 74.0 ± 0.6 kcal/mol  ([1,3] hydrogen shift)
→ C=N/N=C/C.CC=S: reaction energy 32.4 ± 0.6 kcal/mol; barrier 83.4 ± 0.6 kcal/mol